Loss of hydrogen bromide, calculated barrier and reaction energy (electronic energies, gas phase; products apart; closed-shell steps only; from a machine-learned potential, ±3 kJ/mol)

barrier, reaction energy in kJ/mol
CC1(N(O)Br)C=N1>>Br.[C-]#[N+]/C(C)=N\O  136  -129
N=C1CCC1(O)Br>>Br.N=C1CC=C1O  195  83
OC(CBr)/C(CCP)=N/S>>Br.C=C(O)/C(CCP)=N/S  265  73
N=C1CCC1(O)Br>>Br.N=C1CCC1=O  140  47
CC1=C(C(C)Br)[SiH2]NC1>>Br.C=C1CN[SiH2]/C1=C/C  179  113
O/C(=N\CS)C(O)Br>>Br.O=C/C(O)=N/CS  160  70
BrC12CCCC1=C=CCO2>>Br.C1=CCOC2=CCCC=12  157  93
CC[C@](C)(Br)[C@@](F)(CN)NC>>Br.C/C=C(/C)C(F)(CN)NC  225  72
CC1=C(C(C)Br)[SiH2]NC1>>Br.C/C=C1\[SiH2]NC=C1C  214  63
CC#CCOCBr>>Br.C=C=C1COC1  299  117